Retro-[2+1] cycloaddition: 4 computed examples (gas phase, electronic energies; products apart; machine-learned potential)

reaction energy, barrier in eV
N=N[C@@]1([SiH3])O[C@H]1C(=O)Cl | N=N[C][SiH3].O=CC(=O)Cl | 0.56 ± 0.03 | 1.25 ± 0.03
C=NC1(CC)CC1=O | C=NC(=C)CC.[C-]#[O+] | -0.93 ± 0.02 | 1.37 ± 0.09
CCN1/C(=N/C)C1C | C/C=N\CC.[C-]#[N+]C | 0.18 ± 0.02 | 1.63 ± 0.03
C=C(COCC)C1OC1=S | C=C(C=O)COCC.[C-]#[S+] | 0.85 ± 0.03 | 1.82 ± 0.03